[R]C1=CCC1 with methylborane: calculated barriers against R (gas phase, no zero-point energy; relative to separate molecules; lowest routes found; ±0.6 kcal/mol)

R = aminomethyl: BC.NCC1=CCC1 → B[C@@H]1CC[C@@]1(C)CN

R,barrier relative to R = H / kcal/mol,reaction energy / kcal/mol
H,0.0,-27.2
ethyl,0.2,-24.9
aminomethyl,1.2,-24.7
dimethylphosphino,1.6,-24.2
fluoromethyl,1.7,-28.3
(R = H: 12.5 kcal/mol)